Calculated reactions (electronic energies, gas phase; from a machine-learned potential)

{"reactant": "C=C/C(=C\\N=N\\S)N=C", "reactions_kcal_mol": [{"product": "C=NC1=CCN(S)N=C1", "barrier": 21.2, "error": 0.6, "type": "ring closure (ring of 6)"}]}
{"reactant": "CCC1(Cl)C=N1", "reactions_kcal_mol": [{"product": "CCC1=NC1Cl", "barrier": 33.7, "error": 0.4, "type": "[1,3] shift of a group"}, {"product": "[C-]#[N+]C(Cl)CC", "barrier": 43.6, "error": 0.4}, {"product": "C/C=C(\\Cl)C=N", "barrier": 49.0, "error": 2.0}]}
{"reactant": "CC1(Cl)OCNC(=C=N)S1", "reactions_kcal_mol": [{"product": "CC1(Cl)OCN=C(C=N)S1", "barrier": 46.9, "error": 0.7, "type": "[1,3] hydrogen shift"}, {"product": "C=C(Cl)OCNC(=S)C=N", "barrier": 60.2, "error": 0.7}, {"product": "CC1(Cl)OCN=C(C#N)S1.[H][H]", "barrier": 68.3, "error": 0.7, "type": "loss of hydrogen"}, {"product": "C=NC(S)=C=N.CC(=O)Cl", "barrier": 72.5, "error": 0.7}, {"product": "C[C@]1(Cl)OCN[C@@]2(C=N2)S1", "barrier": 75.5, "error": 0.7}]}